Isomers, calculated energies in kcal/mol (gas phase, electronic energies; best shapes found; ±0.7 kcal/mol)

| isomer | energy |
|---|---|
| C=C=C/C(N)=C\N=C\CC | 0 |
| C=C=CC(=N)/C=N/CCC | 3 |
| C=C=C=C(N)/C=N/CCC | 8 |

| isomer | energy |
|---|---|
| C[C@@H]1NC(C)(C)C(=O)[C@H]1C | 0 |
| C=CC(C)NC(C)(C)C=O | 29 |
| C=CNC(C)(C)/C(O)=C\C | 32 |
| CC1=C([O-])C(C)(C)[NH2+]C1C | 35 |

| isomer | energy |
|---|---|
| C=C/C(C)=C(\C)Cl | 0 |
| C#C[C@@H](C)[C@H](C)Cl | 16 |
| CC(Cl)C1(C)C=C1 | 35 |

| isomer | energy |
|---|---|
| C=C[C@@H]1NPC(N)(N)[C@H](C)O1 | 0 |
| C=CC(NPC(=N)N)OCC | 7 |
| C=C[C@@H]1N[P-][C@](N)([NH3+])[C@H](C)O1 | 37 |

| isomer | energy |
|---|---|
| CC1(Cl)OCCO1 | 0 |
| ClCC1OCCO1 | 10 |
| ClC1COCCO1 | 15 |
| O=CCOCCCl | 18 |
| OCCO/C=C/Cl | 25 |

| isomer | energy |
|---|---|
| CCOC1(C)CC(=O)NO1 | 0 |
| CCOC1(C)CC(O)=NO1 | 4 |
| CCO/C(C)=C\C(=O)NO | 10 |
| CCOC(C)(C)ON=C=O | 18 |
| CCOC1(C)C=C(O)NO1 | 23 |
| CCOC(C)(C=C=O)ON | 32 |